Calculated barriers (gas phase, no zero-point energy; relative to separate molecules; from a machine-learned potential)

reaction, barrier (kcal/mol)
FC1=CON1.NC#CO -> NC(=C=O)[C@H]1ON[C@@H]1F | 13 ± 1
FC1=CON1.NC#CO -> NC(=C=O)C1(F)CON1 | 18 ± 1
FC1=CON1.NC#CO -> N/C(=C\O)C1ON=C1F | 22 ± 1
FC1=CON1.NC#CO -> N=C=C(O)[C@H]1ON[C@@H]1F | 26 ± 1
CCC(CCO)(NC)OC -> CC/C(CCO)=N\C.CO | 49 ± 1
CCC(CCO)(NC)OC -> CC/C(=C/CO)NC.CO | 60 ± 1
CCC(CCO)(NC)OC -> C=CC(CC)(NC)OC.O | 74 ± 1
CCC(CCO)(NC)OC -> C/N=C(\CCO)OC.CC | 95 ± 1
BNC(C)(Cl)CC -> B/[NH+]=C(/C)CC.[Cl-] | 38 ± 1
BNC(C)(Cl)CC -> BNC(=C)CC.Cl | 38 ± 1
BNC(C)(Cl)CC -> C/C=C(\C)[NH2+][BH2-]Cl | 92 ± 1
BNC(C)(Cl)CC -> B/N=C(/C)Cl.CC | 107 ± 1
C/N=C(P)\C(C)=C\N -> CNC(=P)/C(C)=C/N | 35 ± 1
C/N=C(P)\C(C)=C\N -> C=N/C(P)=C(/C)CN | 37 ± 1
C/N=C(P)\C(C)=C\N -> CC1=C(P)N(C)C1N | 40 ± 1
C/N=C(P)\C(C)=C\N -> C/N=C1/PC1(C)CN | 56 ± 2
C[C@H]1CON[C@@]1(C)F -> CC1=NOCC1C.F | 39 ± 1
CN1NC1=S.PC1=NCC=C1 -> CN1N[C@H]1S[C@@H]1C=CN=C1P | 30 ± 1
CN1NC1=S.PC1=NCC=C1 -> CN1N[C@]1(S)[C@]1(P)C=CC=N1 | 35 ± 1